Computed reactant, transition state and product (electronic energies, gas phase; ±0.016 eV)

CCCC#CC(C)C → C=C.C=C=CC(C)C (loss of ethylene)

22
reactant, positions in Å
C -2.540 -0.674 -1.069
C -2.320 -1.586 0.128
C -0.893 -2.135 0.193
C 0.112 -1.081 0.330
C 0.923 -0.194 0.451
C 1.887 0.903 0.578
C 2.461 1.282 -0.788
C 1.241 2.111 1.256
H -2.344 -1.204 -2.001
H -1.870 0.184 -1.026
H -3.564 -0.305 -1.101
H -2.536 -1.046 1.051
H -3.010 -2.430 0.083
H -0.687 -2.707 -0.716
H -0.799 -2.829 1.029
H 2.709 0.554 1.209
H 2.946 0.428 -1.258
H 1.667 1.629 -1.449
H 3.193 2.082 -0.680
H 0.865 1.849 2.243
H 1.967 2.918 1.362
H 0.406 2.476 0.659

22
transition state, 2.63 eV above the reactant
C -0.548 -2.022 -0.364
C -1.429 -1.833 -1.435
C -1.685 0.127 -2.006
C -0.874 0.813 -1.141
C -0.071 0.639 -0.168
C 0.823 1.356 0.784
C 0.389 1.089 2.223
C 2.273 0.929 0.570
H 0.447 -2.400 -0.559
H -0.119 -0.604 -0.055
H -0.948 -2.235 0.618
H -1.098 -2.134 -2.419
H -2.484 -1.974 -1.250
H -2.756 0.224 -1.876
H -1.377 0.063 -3.042
H 0.737 2.425 0.581
H 0.448 0.023 2.444
H 1.039 1.615 2.921
H -0.636 1.415 2.390
H 2.932 1.454 1.264
H 2.600 1.142 -0.447
H 2.382 -0.142 0.745

22
product, +1.19 eV relative to the reactant
C -0.561 -3.694 -0.150
C -1.111 -2.792 -0.959
C -1.750 1.036 -2.130
C -0.910 0.763 -1.164
C -0.069 0.510 -0.195
C 0.694 1.561 0.569
C 0.287 1.539 2.039
C 2.196 1.327 0.424
H 0.376 -4.176 -0.395
H 0.096 -0.526 0.091
H -1.031 -3.979 0.781
H -0.641 -2.503 -1.888
H -2.043 -2.305 -0.714
H -2.798 1.210 -1.924
H -1.420 1.092 -3.158
H 0.444 2.536 0.145
H 0.501 0.561 2.476
H 0.839 2.289 2.605
H -0.779 1.733 2.153
H 2.760 2.081 0.973
H 2.500 1.361 -0.621
H 2.466 0.348 0.823

Changing bonds at start, saddle and product (Å; atoms numbered as listed): C1–H10 1.09, 1.51, 3.24; C2–C3 1.53, 2.06, 4.05; C5–H10 3.18, 1.25, 1.09